Reactions found by calculation (gas phase, electronic energies; reactants and products apart; closed-shell steps only)

reactant: C1CN1N=[C:3]=[O:2].C[C@@H]1O[C@@]1(F)[SH:1]
product: C[C@@H]1O[C@@]1(F)[S:1]/[C:3](=N/N1CC1)[OH:2]
bonds: broken S1-H4; formed S1-C3, H4-O2
barrier: 44.2 ± 0.8 kcal/mol
reaction energy: -15.2 ± 0.8 kcal/mol

reactant: C/[P:1](=[NH+]/N)=[C:2](/[O-])[Cl:3]
product: C[P:1](NN)[Cl:3].[O+]#[C-:2]
bonds: broken P1-C2, C2-Cl3; formed P1-Cl3
barrier: 27.4 ± 0.5 kcal/mol
reaction energy: -13.5 ± 0.5 kcal/mol

reactant: N/[NH+]=[P:2](/[CH3:1])=[C:3](\[O-])[Cl:4]
product: N/[NH+]=[P:2](=[C:3](\[O-])[CH3:1])/[Cl:4]
bonds: broken C1-P2, C3-Cl4; formed C1-C3, P2-Cl4
barrier: 50.2 ± 0.5 kcal/mol
reaction energy: -11.2 ± 0.5 kcal/mol

reactant: C[N:1]1[C:2]2=[C:3]1C[CH2:4]2
product: C[N:1]=[C:2]=[C:3]1C[CH2:4]1
bonds: broken N1-C3, C2-C4; formed C3-C4
barrier: 1.4 ± 0.4 kcal/mol
reaction energy: -71.9 ± 0.4 kcal/mol

reactant: CN1C2=C1[CH2:2][CH2:1]2
product: CN1C(=[CH2:1])C1=[CH2:2]
bonds: broken C1-C2
barrier: 40.9 ± 2.0 kcal/mol
reaction energy: -65.0 ± 0.4 kcal/mol